Easiest reactions found, calculated (electronic energies, gas phase; reactants and products apart; closed-shell steps only)

From CC(O)=C(CO)CO
* C=C(CO)C(C)=O.O, reaction energy +0.03 ± 0.01 eV, Ea = 1.41 ± 0.01 eV  (loss of water)
* CC(=O)C(CO)CO, reaction energy -0.53 ± 0.01 eV, Ea = 2.72 ± 0.01 eV  ([1,3] hydrogen shift)
* C=C(O)C(=C)CO.O, reaction energy +0.58 ± 0.01 eV, Ea = 3.15 ± 0.01 eV  (loss of water)
* C[C@@H](O)[C@]1(CO)CO1, reaction energy +0.57 ± 0.01 eV, Ea = 3.59 ± 0.02 eV
* C=C=C(CO)CO.O, reaction energy +1.45 ± 0.01 eV, Ea = 3.62 ± 0.01 eV  (loss of water)


From OCSCOCCCl
* C=O.SCOCCCl, reaction energy +0.86 ± 0.02 eV, Ea = 2.40 ± 0.02 eV  (loss of formaldehyde)
* C=COCSCO.Cl, reaction energy +0.79 ± 0.02 eV, Ea = 2.68 ± 0.02 eV  (loss of hydrogen chloride)
* COCCCl.OC=S, reaction energy +0.45 ± 0.02 eV, Ea = 2.89 ± 0.03 eV
* C=S.OCOCCCl, reaction energy +0.95 ± 0.02 eV, Ea = 2.92 ± 0.02 eV
* C=CCl.OCSCO, reaction energy +0.70 ± 0.02 eV, Ea = 3.33 ± 0.02 eV
* CCOC(Cl)SCO, reaction energy -0.07 ± 0.02 eV, Ea = 3.44 ± 0.02 eV
* C=O.OCSCCCl, reaction energy +0.54 ± 0.03 eV, Ea = 3.50 ± 0.03 eV  (loss of formaldehyde)


From N/C=C1\CB[SiH2]C1
* N=CC1CB[SiH2]C1, reaction energy -0.03 ± 0.02 eV, Ea = 3.07 ± 0.02 eV  ([1,3] hydrogen shift)


From CC(C=O)CO
* C/C=C/O.C=O, reaction energy +1.27 ± 0.01 eV, Ea = 1.73 ± 0.01 eV  (loss of formaldehyde)
* C/C=C\O.C=O, reaction energy +1.26 ± 0.01 eV, Ea = 1.77 ± 0.01 eV  (loss of formaldehyde)
* C[C@@H]1CO[C@H]1O, reaction energy +0.54 ± 0.01 eV, Ea = 2.32 ± 0.01 eV
* C/C(=C/O)CO, reaction energy +0.30 ± 0.01 eV, Ea = 2.46 ± 0.01 eV
* C=C(C)C=O.O, reaction energy +0.36 ± 0.01 eV, Ea = 2.77 ± 0.01 eV  (loss of water)
* C=CC.O=CO, reaction energy +0.21 ± 0.01 eV, Ea = 2.81 ± 0.01 eV  (loss of formic acid)
* C/C(=C\O)CO, reaction energy +0.38 ± 0.01 eV, Ea = 3.25 ± 0.01 eV  ([1,3] hydrogen shift)
* CC1[C@@H](O)[C@@H]1O, reaction energy +0.91 ± 0.01 eV, Ea = 3.35 ± 0.01 eV
* C=CCO.C=O, reaction energy +1.51 ± 0.01 eV, Ea = 3.63 ± 0.01 eV  (loss of formaldehyde)
* C=O.CCC=O, reaction energy +0.89 ± 0.01 eV, Ea = 4.06 ± 0.01 eV  (loss of formaldehyde)
* CC(C=O)C=O.[H][H], reaction energy +1.21 ± 0.01 eV, Ea = 4.13 ± 0.01 eV  (loss of hydrogen)
* CCCOC=O, reaction energy -0.47 ± 0.01 eV, Ea = 4.49 ± 0.01 eV
* CCC(O)C=O, reaction energy -0.06 ± 0.01 eV, Ea = 4.60 ± 0.01 eV


From CCO/C(S)=C(/C)CC
* CCC(C)=C=S.CCO, reaction energy +0.79 ± 0.03 eV, Ea = 1.63 ± 0.03 eV  (loss of ethanol)
* C=C.CCC(C)C(=O)S, reaction energy -0.01 ± 0.03 eV, Ea = 1.83 ± 0.03 eV  (loss of ethylene)
* CCOC(=S)C(C)CC, reaction energy -0.70 ± 0.03 eV, Ea = 2.09 ± 0.03 eV
* CCC(C)(CC)C(=O)S, reaction energy -1.12 ± 0.03 eV, Ea = 3.07 ± 0.09 eV  ([1,3] shift of a group)


From CC(N)COC#CF
* C=C(C)N.O=C=CF, reaction energy -1.09 ± 0.02 eV, Ea = 1.55 ± 0.02 eV


From CC(=O)CCC(=O)OO
* CC1(O)CC=C(OO)O1, reaction energy +1.14 ± 0.02 eV, Ea = 2.20 ± 0.02 eV
* CC(=O)CCC1(O)OO1, reaction energy +0.68 ± 0.02 eV, Ea = 2.30 ± 0.02 eV
* C=C1CCC(O)(OO)O1, reaction energy +0.81 ± 0.02 eV, Ea = 2.58 ± 0.02 eV
* C/C(O)=C/CC(=O)OO, reaction energy +0.39 ± 0.02 eV, Ea = 3.09 ± 0.02 eV  ([1,3] hydrogen shift)
* CCC(=O)OOC(C)=O, reaction energy -0.26 ± 0.02 eV, Ea = 3.66 ± 0.02 eV


From CC(=O)OO.O=[N+]([O-])O
* CC(O)(OO)O[N+](=O)[O-], reaction energy +0.24 ± 0.03 eV, Ea = 0.68 ± 0.03 eV  (addition)
* C=C(O)OO.O=[N+]([O-])O, reaction energy +1.26 ± 0.03 eV, Ea = 1.31 ± 0.03 eV
* CC(=O)OO[N+](=O)[O-].O, reaction energy -0.01 ± 0.03 eV, Ea = 1.84 ± 0.03 eV


From CC(C=O)Cc1ccccc1
* C/C(=C\O)Cc1ccccc1, reaction energy +0.30 ± 0.02 eV, Ea = 3.20 ± 0.02 eV  ([1,3] hydrogen shift)


From CC[B-](C)(C=O)[O+]1C=C(S)OC1
* C/C=C(/S)OCOB(C=O)CC, reaction energy -1.63 ± 0.04 eV, Ea = 3.11 ± 0.04 eV


From NCC(Cl)OC(N)=S
* N[C@@]1(S)NC[C@@H](Cl)O1, reaction energy +0.25 ± 0.02 eV, Ea = 1.63 ± 0.02 eV
* Cl.N=C=S.NCC=O, reaction energy +1.22 ± 0.02 eV, Ea = 1.88 ± 0.02 eV
* N=C(S)OC(Cl)CN, reaction energy +0.65 ± 0.02 eV, Ea = 1.93 ± 0.02 eV  ([1,3] hydrogen shift)
* N/C=C/Cl.NC(=O)S, reaction energy +0.53 ± 0.02 eV, Ea = 2.02 ± 0.02 eV
* NCC(Cl)SC(N)=O, reaction energy -0.42 ± 0.02 eV, Ea = 2.27 ± 0.02 eV  ([1,3] shift of a group)
* N=C=S.NCC(O)Cl, reaction energy +0.58 ± 0.02 eV, Ea = 2.42 ± 0.02 eV
* C=N.NC(=S)OCCl, reaction energy +1.19 ± 0.02 eV, Ea = 4.74 ± 0.02 eV


From N[C@@H]1[C@@H](O)[C@H]1CO
* C=CC(N)C=O.O, reaction energy -0.19 ± 0.02 eV, Ea = 1.87 ± 0.02 eV  (loss of water)
* NCC(C=O)CO, reaction energy -0.90 ± 0.02 eV, Ea = 2.39 ± 0.02 eV
* N=CC(CO)CO, reaction energy -0.69 ± 0.02 eV, Ea = 2.44 ± 0.02 eV
* NC(C=O)CCO, reaction energy -0.75 ± 0.02 eV, Ea = 3.20 ± 0.02 eV
* C=C1[C@H](N)[C@H]1O.O, reaction energy +1.10 ± 0.02 eV, Ea = 3.41 ± 0.02 eV  (loss of water)